Hydrogen shift, carried by another molecule, calculated reaction energy and barrier (gas phase, no zero-point energy; reactants and products apart; closed-shell steps only; ±3 kJ/mol)

reaction energy, barrier in kJ/mol
- C/C(N)=C(\C)N.N#CO → C/C(N)=C(\C)N.N=C=O: -103, -49
- NCCCNBr.O=C1COC/C1=[NH+]/S[O-] → NCCCNBr.O=C1COC/C1=N/SO: -46, 30
- C1SC2=NNC12.O=c1[nH]c(F)ns1 → C1SC2=NNC12.Oc1nc(F)ns1: 21, 51
- C=C(O)P(C)N.C=NNCC → C=NNCC.CC(=O)P(C)N: -44, 115
- CC1(C)N=C1O.O=C1C(F)=C1Cl → CC1(C)NC1=O.O=C1C(F)=C1Cl: -36, 134
- C=NNCN.CSC1=CCN1 → C=NNCN.CSC1=NCC1: -54, 192